Isomers, calculated energies in kJ/mol (gas phase, electronic energies; best shapes found; ±2 kJ/mol)

isomer,energy
C=CC(N)CC(=O)O,0
CC(=O)O[C@@H]1C[C@H]1N,64
C=C(O)OCCC=N,121
C=C(O)O[C@@H]1C[C@H]1N,170

---

isomer,energy
CC1CC(=O)[SiH2]N1C,0
CC1C=C(O)[SiH2]N1C,12
C[C@@H]1[C@@H](C=O)[SiH2]N1C,36
C=N[SiH2]C(=O)CCC,51
C=CN(C)[SiH2]C(=C)O,65
C=C(C)N(C)[SiH2]C=O,71
CN1[SiH2][C@]2(O)C[C@H]1C2,97
CC(CC=O)[N+](C)=[SiH-],100
CC1CC(O)=[SiH]N1C,151

---

isomer,energy
C=C(C)/C(F)=C/F,0
CC1(F)CC=C1F,12
CC1=C(F)C(F)C1,13
C/C(F)=C1\CC1F,75

---

isomer,energy
CC(=N)O[C@@](O)(F)[C@H]([SiH3])CO,0
N[C@@H]1COC[C@@H]([SiH3])[C@](O)(F)O1,16
C=C(N)O[C@@](O)(F)[C@H]([SiH3])CO,36